Partners for C#CC(C)Cl: lowest computed barriers found (electronic energies, gas phase; relative to separate molecules; closed-shell steps only; from a machine-learned potential, ±0.5 kcal/mol)

formonitrile oxide: CC(Cl)c1ccno1, barrier 11 kcal/mol, ΔE -82 kcal/mol
isoprene: CC1=CCC=C(C(C)Cl)C1, barrier 23 kcal/mol, ΔE -63 kcal/mol
pyrrole: C[C@@H](Cl)C1=C[C@@H]2C=C[C@H]1N2, barrier 30 kcal/mol, ΔE -9 kcal/mol
hydrogen cyanide: CC(Cl)=C=CC=N, barrier 33 kcal/mol, ΔE -14 kcal/mol
methanol: CO/C=C/C(C)Cl, barrier 43 kcal/mol, ΔE -36 kcal/mol
silane: C=C([SiH3])C(C)Cl, barrier 47 kcal/mol, ΔE -45 kcal/mol
methanethiol: C=C(SC)C(C)Cl, barrier 56 kcal/mol, ΔE -40 kcal/mol